Loss of hydrogen fluoride, calculated (gas phase, no zero-point energy; products apart; closed-shell steps only; ±3 kJ/mol)

(barrier, reaction energy; kJ/mol)
- CC(C)C(N)(F)S → CC(C)C(N)=S.F: 118, -1
- C=NNC(N)(F)C(C)=O → C=NNC(=N)C(C)=O.F: 131, 36
- COC1(F)CCCS1 → COC1=CCCS1.F: 187, 79
- C[C@H](CN)[C@@](C)(F)S → C=C(S)C(C)CN.F: 217, 57
- C=C(NC)C(C)(F)CC → C=C(CC)C(=C)NC.F: 224, 67
- CCC=C=C(C)C(C)F → C=CC(C)=C=CCC.F: 241, 54
- C#CC1(F)CN=CSC1 → C#CC1=CN=CSC1.F: 251, 23
- C=C(O)C(F)(P)CC → C=C(O)/C(P)=C/C.F: 256, 36
- N#C[C@H]1NC[C@](F)(N=O)S1 → F.N#CC1NC=C(N=O)S1: 286, 18
- C=CO/C(F)=C\OC → C=COC#COC.F: 333, 177